Reactions found by calculation (electronic energies, gas phase; products apart; ±0.6 kcal/mol)

CC(C)/C(C(=O)[O-:1])=[CH:3]/[C:2](=O)[OH:4]>>CC(C)C1=C([O-])[O:1][C:2](=O)[CH:3]1[OH:4]
broken C2-O4; formed O1-C2, C3-O4
reaction energy 9.1 kcal/mol; activation energy 28.7 kcal/mol

CC(C)/[C:2](=C/[C:1](=O)[OH:3])C(=O)[O-]>>CC(C)[C:2](C=[C:1]=O)(C(=O)[O-])[OH:3]
broken C1-O3; formed C2-O3
reaction energy 11.5 kcal/mol; activation energy 48.8 kcal/mol

* * *

C=C/C=C\[CH:1]([OH:2])[S:3]CC>>C=C/C=C\[CH:1]=[O:2].CC[SH:3]
broken C1-S3, O2-H4; formed S3-H4
reaction energy 10.8 kcal/mol; activation energy 44.0 kcal/mol

C=C/[CH:1]=[CH:2]\[CH:3](O)SCC>>C=C[C@H:1]1[CH2:2][C@:3]1(O)SCC
broken C3-H4; formed C1-C3, C2-H4
reaction energy 6.2 kcal/mol; activation energy 62.7 kcal/mol